Calculated reactions, lowest barriers found (gas phase, electronic energies; products in contact; closed-shell steps only; ±0.7 kcal/mol)

{
  "reactant": "CC(C)CC=[NH2+]",
  "reactions_kcal_mol": [
    {
      "product": "C=C(C)C.C=[NH2+]",
      "barrier": 39.0,
      "reaction_energy": 27.4
    },
    {
      "product": "C=CC.C=C[NH3+]",
      "barrier": 47.9,
      "reaction_energy": 29.4,
      "type": "loss of propene"
    },
    {
      "product": "C=C[NH2+]C(C)C",
      "barrier": 58.5,
      "reaction_energy": 8.1,
      "type": "[1,3] shift of a group"
    },
    {
      "product": "CC1(C)CC1[NH3+]",
      "barrier": 69.3,
      "reaction_energy": 12.5
    }
  ]
}

{
  "reactant": "CC(=O)CC(=[NH2+])CCCO",
  "reactions_kcal_mol": [
    {
      "product": "CC(=[NH2+])CCCOC(C)=O",
      "barrier": 48.2,
      "reaction_energy": -5.7
    },
    {
      "product": "C.N/C(=C\\C#[O+])CCCO",
      "barrier": 85.3,
      "reaction_energy": 27.2,
      "type": "loss of methane"
    },
    {
      "product": "CCCOC(=[NH2+])CC(C)=O",
      "barrier": 97.3,
      "reaction_energy": 2.9
    }
  ]
}

{
  "reactant": "CC(=[NH2+])c1ccc(Cl)cc1",
  "reactions_kcal_mol": [
    {
      "product": "CC(=N)C1=C[CH+]C(Cl)=CC1",
      "barrier": 56.5,
      "reaction_energy": 50.5,
      "type": "[1,4] hydrogen shift"
    },
    {
      "product": "C=C(N)C1=C[CH+]C(Cl)=CC1",
      "barrier": 66.2,
      "reaction_energy": 49.1,
      "type": "[1,4] hydrogen shift"
    },
    {
      "product": "C=C([NH3+])c1ccc(Cl)cc1",
      "barrier": 77.3,
      "reaction_energy": 21.9,
      "type": "[1,3] hydrogen shift"
    }
  ]
}